Calculated reaction path (gas phase, no zero-point energy; machine-learned potential, ±0.03 eV)

C=C(O/C=C\C)OC(=O)F → C=C[C@H]1O[C@]1(C)OC(=O)F

17
reactant, positions in Å
C 1.049 -0.642 -2.012
C 1.112 -0.516 -0.697
O 0.633 -1.417 0.179
C 0.123 -0.921 1.383
C -1.082 -0.372 1.476
C -2.040 -0.163 0.350
O 1.827 0.515 -0.084
C 1.235 1.708 -0.034
O 0.196 2.055 -0.474
F 2.052 2.509 0.627
H 0.504 -1.467 -2.439
H 1.544 0.072 -2.648
H 0.783 -1.074 2.223
H -1.379 -0.054 2.468
H -1.704 -0.662 -0.555
H -3.024 -0.546 0.619
H -2.144 0.899 0.132

17
transition state, 2.07 eV above the reactant
C 0.151 -0.052 -1.451
C 0.887 -0.309 -0.295
O 0.836 -1.528 0.313
C 0.087 -0.750 1.234
C -1.276 -0.563 1.129
C -1.974 -0.844 -0.059
O 2.027 0.437 0.069
C 1.834 1.728 0.305
O 0.832 2.357 0.276
F 3.013 2.250 0.599
H -0.041 -0.902 -2.090
H 0.317 0.896 -1.941
H 0.649 -0.445 2.104
H -1.701 0.107 1.864
H -1.767 -1.788 -0.551
H -3.008 -0.533 -0.114
H -1.182 -0.135 -0.879

17
product, -0.20 eV relative to the reactant
C 0.174 0.223 -1.556
C 0.699 -0.162 -0.215
O 0.565 -1.476 0.206
C -0.082 -0.444 0.990
C -1.558 -0.440 1.019
C -2.306 -1.377 0.442
O 2.039 0.294 -0.003
C 2.136 1.563 0.355
O 1.274 2.355 0.545
F 3.420 1.848 0.483
H 0.796 -0.228 -2.326
H 0.192 1.306 -1.664
H 0.420 -0.245 1.930
H -2.011 0.378 1.564
H -1.846 -2.201 -0.086
H -3.382 -1.340 0.495
H -0.847 -0.128 -1.662

Changing bonds at start, saddle and product (Å; atoms numbered as listed): C6–H17 1.09, 1.34, 2.85; C1–H17 4.14, 1.45, 1.09; C2–C4 2.34, 1.78, 1.46